Calculated relative energies of isomers, kcal/mol (gas phase, electronic energies; best shapes found; ±0.6 kcal/mol)

C[C@@](O)(C=O)[C@@H]1CCSC1  0.0
C[C@@](O)(C=O)[C@H]1CCSC1  0.2
C/C(O)=C\OC1CCSC1  17.6

C/C(C(N)=S)=C(/S)NF  0.0
C/C(C(=S)NF)=C(\N)S  0.6
C/C(C([NH3+])=S)=C(/[S-])NF  10.6
C/C(C(=N)S)=C(/S)NF  13.7

CC1CCBC1(C)C  0.0
C=C[C@@H](C)[C@@H](C)BC  15.0
BC[C@@H](C)[C@H](C)C=C  26.0
BC(C)(C)C(C)C=C  27.9
BC[C@@H]1[C@H](C)C1(C)C  30.6

NC1=NCOC1  0.0
NC1=COCN1  17.0
N=COC[C]N  49.1
NC1=[NH+][CH-]OC1  55.4